[1,4] hydrogen shift: 12 computed examples (gas phase, electronic energies; closed-shell steps only; from a machine-learned potential)

(barrier, reaction energy; kJ/mol)
- CCC#CN(O)CB(C)S → CCC=C=[N+]([O-])CB(C)S: 217 ± 3, -12 ± 3
- N=CC1=C(C=N)OC1 → [NH-]/C=C1/OC=C1C=[NH2+]: 249 ± 2, 147 ± 9
- SN1CC=CC=N1 → [S-][N+]1=NC=CCC1: 209 ± 9, 5 ± 2
- C=C(PO)C1CN1C → C/C(=[PH+]\[O-])C1CN1C: 204 ± 2, 31 ± 2
- C=C(C)C/C=C\SO → C=C(C)CCC=S=O: 303 ± 2, -23 ± 2
- C=C(C(F)=S)C(C)=C=O → C=C(C#[O+])/C(C)=C(\F)[S-]: 234 ± 3, 101 ± 9
- C=CN1C[SiH2]COC1F → C/C=[N+]1\[CH-][SiH2]COC1F: 205 ± 3, 91 ± 3
- CBC(=C=S)OC → C=[O+]/C(BC)=C/[S-]: 168 ± 3, 123 ± 2
- O=C(P)C1=COC=CN1 → [O-]C(=P)C1=[NH+]C=COC1: 195 ± 3, 51 ± 3
- C=C(C(F)=S)C(C)=C=O → C=C(C#[O+])C(=C)C(F)[S-]: 271 ± 9, 237 ± 9
- C/N=C1\C(C)=NC1(C)S → C/[NH+]=C1\C(C)=NC1(C)[S-]: 109 ± 3, 98 ± 3
- N=C([O-])CO → NC(=O)C[O-]: 52 ± 1, 46 ± 1